Loss of hydrogen bromide, calculated (gas phase, electronic energies; products apart; closed-shell steps only; machine-learned potential)

reaction energy, barrier in kcal/mol
CNN(C)[C@](C)(Br)[C@H](O)Br | Br.CNN(C)C(C)(Br)C=O | 16.1 ± 0.8 | 38.0 ± 0.7
C=C(Br)C(C)(C)C(C)Cl | Br.C#CC(C)(C)C(C)Cl | 31.0 ± 0.7 | 64.3 ± 0.6
B[C@H]1CS[C@H](Br)C=C1N | BC1=C(N)C=CSC1.Br | 2.7 ± 0.6 | 48.1 ± 0.6
CCC(Br)(CS)SO | Br.CC/C(=C/S)SO | 19.3 ± 0.6 | 54.2 ± 0.6
COCOC(C)(Br)OC | Br.C=C(OC)OCOC | 25.3 ± 0.6 | 22.5 ± 0.6
C/C=C(\CBr)NCC | Br.C=CC(=C)NCC | 18.4 ± 0.6 | 43.5 ± 0.6
C=C(CC)[C@](C)(Br)[C@@H](C)N | Br.C=C(CC)C(=C)C(C)N | 20.5 ± 0.7 | 44.8 ± 0.7
CC[C@H](N)[C@]1(Br)C=C1C | Br.C=C1C=C1C(N)CC | 30.6 ± 0.7 | 28.7 ± 0.6
CC(C)[Si](C)(Br)C[SiH3] | Br.CC(C)/[Si](C)=C/[SiH3] | 75.8 ± 0.6 | 72.2 ± 0.6
CCC1(Br)CCC1 | Br.CCC1=CCC1 | 25.6 ± 0.5 | 48.7 ± 0.5
BrC1CSC1 | Br.C1=CSC1 | 23.6 ± 0.4 | 62.0 ± 0.3
O=C(Br)SCO | Br.O=C1OCS1 | 11.3 ± 0.5 | 40.6 ± 0.5